Isomers by computed energy, kJ/mol (gas phase, electronic energies; best shapes found; ±2 kJ/mol)

C=C/C(=C/N)C(S)OC=O  0
O=CN[C@@H]1CC=C1[C@@H](O)S  33
N[C@@H]1CC=C1[C@H](S)OC=O  62

CC1CO/C(=C/N)O1  0
CC(CO)OC#CN  162
C[C@@H]1CO[C@H](N)[C]O1  196
C[C@@H]1CO[C@@H](N)[C]O1  202
CC(CO)O[C]C=N  237

COC1=NCOC1O  0
C=NC(O)(C=O)OC  60
C=N[C@@]1(OC)O[C@@H]1O  122

CC1(C)CC(=O)OC1=O  0
CC1(C)C=C(O)OC1=O  90
CC(C)(C=C=O)C(=O)O  108
C[C@@]12CC(=O)O[C@]1(O)C2  135
C[C@]12C[C@](O)(C1)OC2=O  139
C=C(O)OC(=O)C(=C)C  165